Calculated start, saddle point and product (gas phase, electronic energies; ±0.016 eV)

CC1=COCCCC1=O → C=CCC(=O)C(C)C=O

Start (Å)
C 1.1 0.3 -2.3
C 0.7 0.2 -0.9
C 0.4 1.4 -0.2
O 0.1 1.4 1.1
C -1.1 0.9 1.6
C -1.3 -0.6 1.2
C 0.0 -1.3 1.1
C 0.7 -1.1 -0.3
O 1.1 -2.1 -0.9
H 1.1 1.4 -2.7
H 2.1 -0.0 -2.4
H 0.5 -0.3 -3.0
H 0.5 2.3 -0.7
H -1.9 1.5 1.2
H -1.1 1.0 2.6
H -1.9 -1.1 1.9
H -1.8 -0.7 0.2
H 0.7 -0.9 1.8
H -0.1 -2.4 1.2

Saddle point (Å), 2.32 eV above the start
C 0.5 0.0 -2.3
C 0.5 0.2 -0.8
C 0.5 1.5 -0.3
O 0.5 1.7 0.9
C -1.1 0.7 1.9
C -1.1 -0.4 1.1
C 0.1 -1.4 1.1
C 1.0 -1.0 -0.0
O 1.9 -1.6 -0.4
H 0.3 1.0 -2.8
H 1.5 -0.3 -2.6
H -0.2 -0.7 -2.7
H 0.3 2.3 -1.0
H -1.9 1.4 1.9
H -0.4 0.8 2.7
H -2.1 -0.8 0.8
H -0.8 0.1 -0.1
H 0.6 -1.3 2.1
H -0.2 -2.4 1.0

Product (Å), 0.20 eV from the start
C 0.9 0.1 -2.3
C 0.3 0.2 -1.0
C 0.8 1.4 -0.2
O 1.5 1.4 0.7
C -1.6 0.5 2.1
C -1.4 -0.6 1.4
C -0.1 -1.2 1.2
C 0.5 -1.1 -0.2
O 1.2 -2.0 -0.6
H 0.7 1.1 -2.9
H 2.0 0.0 -2.2
H 0.6 -0.7 -2.9
H 0.4 2.4 -0.6
H -2.6 1.0 2.2
H -0.8 1.0 2.6
H -2.2 -1.0 0.9
H -0.8 0.3 -1.1
H 0.7 -0.7 1.9
H -0.1 -2.2 1.5

Bond lengths, start to saddle to product (Å; atoms in order): O4–C5 1.43, 2.12, 3.54; C6–H17 1.09, 1.30, 2.68; C2–H17 2.90, 1.53, 1.10